Loss of ethylene: 6 computed examples (gas phase, electronic energies; products apart; closed-shell steps only; ±0.7 kcal/mol)

(reaction energy, barrier; kcal/mol)
CCP(/C(C)=C/O)C(C)NN | C/C(CO)=P\C(C)NN.C=C | +35.9 | 63.4
CCC(Br)(C#CCl)N=O | C=C.O/N=C(\Br)C#CCl | +11.5 | 47.6
CCOP(=O)(O)OP(=O)(O)O | C=C.O=P(O)(O)OP(=O)(O)O | +17.8 | 50.9
CCC=C=C(F)CC | C#CC(F)CC.C=C | +29.0 | 59.4
CCC/C(=C\N)OC | C=C.C=C(CN)OC | +25.6 | 63.0
C=CC(CC)(N=C=N)C(=C)F | C=C.C=C/C(=N\C=N)C(=C)F | +29.9 | 61.2